Computed reactions, easiest found (gas phase, electronic energies; products apart; closed-shell steps only)

reaction, barrier, reaction energy (kcal/mol)
CCN(C)N/C(C)=C(/C)N>>CC(=N)C(C)=N.CCNC  32 ± 1  -10 ± 1
CCN(C)N/C(C)=C(/C)N>>C=NCC.CC(=N)C(C)N  36 ± 1  -5 ± 1
CCN(C)N/C(C)=C(/C)N>>CC[N+](C)(C)N/[C-]=C(/C)N  104 ± 1  74 ± 1
C=C(Cl)[C@@](C)(CF)[C@H]1CCO1>>C/C(Cl)=C(/C)CF.C1=COC1  61 ± 1  30 ± 1
C=C(Cl)[C@@](C)(CF)[C@H]1CCO1>>C=C.C=C(Cl)C(C)(C=O)CF  66 ± 1  9 ± 1
C=C(Cl)[C@@](C)(CF)[C@H]1CCO1>>C=CC(C)(CF)C(=C)Cl.C=O  67 ± 1  13 ± 1
C=C(Cl)[C@@](C)(CF)[C@H]1CCO1>>C=C(Cl)C(C)(/C=C/CO)CF  90 ± 1  -6 ± 1
O=C1CC2=NC2O1>>C=C=O.N#CC=O  23 ± 2  -11 ± 1
O=C1CC2=NC2O1>>C=C1C=N1.O=C=O  25 ± 1  -12 ± 1
O=C1CC2=NC2O1>>N=C1[C]OC(=O)C1  39 ± 1  2 ± 1
O=C1CC2=NC2O1>>O=C1C=C=NCO1  75 ± 1  -1 ± 1
O=C1CC2=NC2O1>>OC1=CC2=NC2O1  78 ± 1  23 ± 1